Addition: 15 computed examples (gas phase, no zero-point energy; relative to separate molecules; machine-learned potential)

barrier, reaction energy in kcal/mol
NC1C=C(O)C1.S=C1NS1 | N[C@@H]1CC(=O)[C@H]1[C@@]1(S)NS1 | 7.0 ± 0.7 | -40.4 ± 0.7
FC1=CC1Cl.SC1=CC1 | F[C@@]1([C@H]2CC2=S)C[C@@H]1Cl | 17.9 ± 0.7 | -67.1 ± 0.6
CC1=C[SiH]1O.FC1=C(CS)P1 | C[C@@]1([C@@]2(F)P=C2CS)C[Si@@H]1O | 20.6 ± 0.8 | -44.4 ± 0.8
COC1=CN(Cl)O1.N/C(S)=N/O | CO[C@@H]1ON(Cl)[C@H]1N(O)C(N)=S | 31.2 ± 0.8 | -34.5 ± 0.8
CC1C=CN2C=C1O2.NC1CCC=N1 | C[C@@H]1C2=CN(C[C@H]1[C@H]1CCC(N)=N1)O2 | 32.6 ± 1.0 | -42.2 ± 1.0
C=C=CPO.CC1=CSCC1 | C=C=CP(O)C1(C)CCSC1 | 33.4 ± 0.8 | -27.5 ± 0.8
C=CCBN.Cc1c[nH]sc1=O | CC1(CCCBN)C=NSC1=O | 34.0 ± 0.9 | -21.0 ± 0.8
CC#CC(O)O.CCO/C=C/F | C=C=C(C(O)O)C(CF)OCC | 37.7 ± 0.8 | -28.4 ± 0.8
Cln1cccn1.O/C=C\C1CC1 | O=C[C@@H](C1CC1)[C@H]1CC=NN1Cl | 38.5 ± 0.8 | -10.6 ± 0.8
C=C=CN.CPC(C)C | C=CC(N)C(C)(C)PC | 39.9 ± 2.1 | -33.2 ± 0.6
BrC1CCNS1.N=C=CN=O | N=C(/C=N\O)[C@@H]1C[C@H](Br)SN1 | 40.2 ± 0.8 | -43.9 ± 0.8
C1N=C1N1NS1.FC/C=N/C=S | FC/C=N/CSN1C=C1N1NS1 | 42.4 ± 0.8 | 22.3 ± 0.8
O=C1OCO1.O[C@@H]1N[C@H]1F | O[C@H]1[C@H](F)N1C1(O)OCO1 | 44.5 ± 0.7 | 3.4 ± 0.7
C=C(Cl)/N=C/N.C=CCNCl | C=C(Cl)N(C=N)CCCNCl | 47.4 ± 0.8 | -15.6 ± 0.8
O=CCB(O)S.SC1=CPCS1 | OB(S)CCOP1C=C(S)SC1 | 52.9 ± 0.8 | -24.6 ± 0.8